Lowest calculated barriers found (gas phase, electronic energies; relative to separate molecules; ±9 kJ/mol)

# C1=C2OCC1O2.CN1N=C1N
* CN1C(N)=N[C@@]23OC[C@@H](O2)[C@H]13, barrier 27 kJ/mol; ΔE = -599 kJ/mol